Easiest reactions found, calculated (gas phase, electronic energies; products apart; closed-shell steps only; from a machine-learned potential)

Reactant: C=C(C)C[C@H]1S[C@@H]1C
Product: C=C(C)/C=C/C(C)S
Barrier: 57.7 ± 0.6 kcal/mol
Reaction energy: 0.5 ± 0.6 kcal/mol

Reactant: C=C(C)C[C@H]1S[C@@H]1C
Product: C=C(C)C/C(S)=C/C
Barrier: 58.2 ± 2.1 kcal/mol
Reaction energy: 2.5 ± 0.6 kcal/mol

Reactant: C=C(C)C[C@H]1S[C@@H]1C
Product: C=C(C)C/C=C(/C)S
Barrier: 58.8 ± 2.1 kcal/mol
Reaction energy: 2.2 ± 0.6 kcal/mol

Reactant: C=C(C)C[C@H]1S[C@@H]1C
Product: C[C@H]1SC[C@]2(C)C[C@H]12
Barrier: 59.5 ± 2.1 kcal/mol
Reaction energy: -9.0 ± 0.6 kcal/mol

Reactant: C=C(C)C[C@H]1S[C@@H]1C
Product: C=CC(S)CC(=C)C
Barrier: 62.1 ± 0.6 kcal/mol
Reaction energy: 6.7 ± 0.6 kcal/mol

Reactant: C=CCCCCCl
Product: C=CC.C=CCCl
Barrier: 58.9 ± 0.5 kcal/mol
Reaction energy: 24.6 ± 0.5 kcal/mol

Reactant: C=CCCCCCl
Product: C=CCCC=C.Cl
Barrier: 61.1 ± 0.5 kcal/mol
Reaction energy: 19.4 ± 0.5 kcal/mol

Reactant: C=CCCCCCl
Product: ClC1CCCCC1
Barrier: 71.0 ± 0.5 kcal/mol
Reaction energy: -23.9 ± 0.5 kcal/mol

Reactant: C=CCCCCCl
Product: C1C[C@H]2C[C@H]2C1.Cl
Barrier: 73.5 ± 0.5 kcal/mol
Reaction energy: 6.6 ± 0.5 kcal/mol

Reactant: C=CCCCCCl
Product: ClCCCC1CC1
Barrier: 77.8 ± 2.1 kcal/mol
Reaction energy: 5.7 ± 0.5 kcal/mol

Reactant: C=CCCCCCl
Product: ClCC1CCCC1
Barrier: 78.1 ± 0.5 kcal/mol
Reaction energy: -16.1 ± 0.5 kcal/mol

Reactant: C=CCCCCCl
Product: C[C@H]1CCC[C@H]1Cl
Barrier: 85.7 ± 0.5 kcal/mol
Reaction energy: -19.0 ± 0.5 kcal/mol

Reactant: C=CCCCCCl
Product: C[C@H]1CC[C@@H]1CCl
Barrier: 95.1 ± 0.5 kcal/mol
Reaction energy: 0.7 ± 0.5 kcal/mol

Reactant: C=CCCCCCl
Product: C[C@H]1CC[C@H]1CCl
Barrier: 97.3 ± 0.5 kcal/mol
Reaction energy: 1.8 ± 0.5 kcal/mol